Easiest reactions found, calculated (electronic energies, gas phase; reactants and products apart; closed-shell steps only)

**CP/C(C)=C(\Cl)C(F)C#N**
- C[C@@H]1P(C)[C@@]1(Cl)[C@H](F)C#N: barrier 2.14 ± 0.09 eV, ΔE = -0.12 ± 0.03 eV
- C=C(PC)/C(Cl)=C\C#N.F: barrier 2.63 ± 0.03 eV, ΔE = 0.12 ± 0.03 eV
- CP/C(C)=C(\Cl)C1(F)C=N1: barrier 3.53 ± 0.03 eV, ΔE = 1.32 ± 0.03 eV


**C=C([C@H](Br)CCC)[C@@H](C)NC**
- C/C=C(/C)C(Br)CCC.C=N: barrier 2.41 ± 0.03 eV, ΔE = 0.61 ± 0.03 eV


**C/C=N\[Si](C)(C=O)CC**
- C=CN1[C@@H](O)[Si@@]1(C)CC: barrier 1.94 ± 0.03 eV, ΔE = 1.02 ± 0.03 eV
- CC=O.CC=[N+]=[Si-]CC: barrier 2.74 ± 0.03 eV, ΔE = 1.61 ± 0.03 eV
- C=C/N=[Si](\C)C=O.CC: barrier 2.94 ± 0.03 eV, ΔE = 1.98 ± 0.03 eV
- C/C=N\[Si](C)=C=O.CC: barrier 3.66 ± 0.09 eV, ΔE = 1.55 ± 0.03 eV
- C=CN(C=O)[SiH](C)CC: barrier 3.77 ± 0.03 eV, ΔE = -0.68 ± 0.03 eV


**C/C(O)=C(\O)F**
- CC(O)=C=O.F: barrier 2.35 ± 0.02 eV, ΔE = 0.71 ± 0.02 eV
- C=C(O)C(=O)F.[H][H]: barrier 2.48 ± 0.02 eV, ΔE = 0.31 ± 0.02 eV
- CC(O)C(=O)F: barrier 2.59 ± 0.02 eV, ΔE = -1.07 ± 0.02 eV
- C=C=C(O)F.O: barrier 3.58 ± 0.02 eV, ΔE = 1.38 ± 0.02 eV


**CCC(N)(/C=C/O)C(C)(C)C**
- C=C(C)C.CC/C(N)=C/CO: barrier 2.60 ± 0.03 eV, ΔE = 0.66 ± 0.03 eV
- CC(C)(C)[C@@]1(N)CC[C@@H](O)C1: barrier 3.29 ± 0.09 eV, ΔE = -0.69 ± 0.03 eV
- CC(C)C.CCC(=N)/C=C/O: barrier 4.05 ± 0.03 eV, ΔE = 0.38 ± 0.03 eV


**[BH3-]N(C#[NH+])CC1CC1**
- BN(C=N)CC1CC1: barrier 0.69 ± 0.03 eV, ΔE = -1.77 ± 0.03 eV
- BC(=N)NCC1CC1: barrier 2.08 ± 0.03 eV, ΔE = -0.31 ± 0.02 eV
- BN=C=N.CC1CC1: barrier 2.54 ± 0.02 eV, ΔE = -0.83 ± 0.02 eV
- [BH3-]N=C=[NH+]CCC=C: barrier 2.58 ± 0.02 eV, ΔE = -0.41 ± 0.02 eV


**B/N=C(\C)N.C#CC1CC=N1**
- C/C(N)=N\B/C=C\C1CC=N1: barrier 1.33 ± 0.03 eV, ΔE = -2.43 ± 0.03 eV


**CCCC#CCC#COC**
- CCC=C=C1C/C1=C\OC: barrier 2.16 ± 0.02 eV, ΔE = 0.01 ± 0.02 eV
- CCCC#CCC(C)=C=O: barrier 2.43 ± 0.09 eV, ΔE = -1.81 ± 0.02 eV
- C=C.C=C=CCC#COC: barrier 2.61 ± 0.02 eV, ΔE = 1.19 ± 0.02 eV
- CCCC1=CC1C#COC: barrier 3.32 ± 0.02 eV, ΔE = 0.70 ± 0.02 eV